Computed reactant, transition state and product (gas phase, electronic energies; from a machine-learned potential, ±0.4 kcal/mol)

CC(O)(O)C(C)(C)C=O → CC(=O)C(C)(C)C=O.O (loss of water)

Reactant (Å):
C 1.01 -0.07 1.73
C 0.47 0.69 0.54
O -0.31 1.72 1.06
O 1.54 1.22 -0.23
C -0.32 -0.18 -0.47
C 0.53 -1.34 -1.00
C -1.61 -0.71 0.14
C -0.69 0.72 -1.64
O -1.33 1.74 -1.52
H 1.72 -0.84 1.42
H 1.52 0.63 2.38
H 0.20 -0.53 2.30
H -0.80 2.11 0.32
H 1.94 1.92 0.30
H 1.48 -0.98 -1.38
H -0.00 -1.84 -1.81
H 0.71 -2.07 -0.22
H -1.40 -1.41 0.94
H -2.22 0.10 0.54
H -2.20 -1.24 -0.61
H -0.36 0.40 -2.64

Transition state (Å), 43.5 kcal/mol above it:
C 0.98 -0.14 1.78
C 0.67 0.55 0.47
O -0.09 1.93 0.94
O 1.68 1.20 -0.11
C -0.25 -0.21 -0.50
C 0.54 -1.39 -1.06
C -1.56 -0.69 0.14
C -0.58 0.74 -1.64
O -1.24 1.74 -1.48
H 1.61 -1.01 1.57
H 1.55 0.55 2.40
H 0.09 -0.46 2.31
H -0.78 2.10 0.26
H 0.91 2.17 0.41
H 1.50 -1.05 -1.47
H -0.02 -1.88 -1.85
H 0.74 -2.14 -0.29
H -1.36 -1.43 0.91
H -2.10 0.14 0.58
H -2.19 -1.15 -0.61
H -0.21 0.47 -2.64

Product (Å), at 4.5 kcal/mol:
C 1.14 -0.19 1.73
C 1.02 0.27 0.31
O -0.95 2.47 1.16
O 1.77 1.10 -0.16
C -0.07 -0.36 -0.57
C 0.56 -1.59 -1.25
C -1.33 -0.74 0.20
C -0.38 0.67 -1.64
O -1.31 1.44 -1.59
H 1.09 -1.28 1.80
H 2.07 0.17 2.15
H 0.30 0.21 2.30
H -1.32 2.34 0.28
H -0.20 3.04 1.01
H 1.43 -1.30 -1.83
H -0.17 -2.05 -1.91
H 0.86 -2.32 -0.50
H -1.11 -1.54 0.91
H -1.73 0.10 0.75
H -2.08 -1.10 -0.49
H 0.30 0.69 -2.51

Bond lengths, start to saddle to product (Å; atoms in order): C2–O3 1.40, 1.64, 3.07; O4–H14 0.96, 1.34, 3.00; O3–H14 2.38, 1.15, 0.96


CC1(N2CC2)CO1 → CC(C[O-])=[N+]1CC1 (ring opening)

Reactant (Å):
C 0.19 -1.45 1.23
C 0.38 -0.19 0.46
N -0.85 0.39 0.02
C -0.80 1.25 -1.16
C -1.35 -0.12 -1.26
C 1.53 0.68 0.67
O 1.48 -0.21 -0.46
H -0.31 -2.19 0.61
H 1.15 -1.85 1.55
H -0.44 -1.26 2.10
H -1.46 2.10 -1.12
H 0.17 1.41 -1.61
H -0.73 -0.84 -1.78
H -2.42 -0.28 -1.31
H 2.27 0.41 1.42
H 1.45 1.73 0.43

Transition state (Å), 40.2 kcal/mol above it:
C 0.02 -1.23 1.46
C 0.21 -0.04 0.61
N -0.57 0.16 -0.39
C -0.55 0.83 -1.65
C -1.32 -0.47 -1.45
C 1.41 0.90 0.76
O 1.92 1.19 -0.43
H -0.94 -1.72 1.29
H 0.83 -1.93 1.25
H 0.12 -0.95 2.51
H -1.12 1.74 -1.69
H 0.43 0.83 -2.11
H -0.90 -1.38 -1.84
H -2.39 -0.43 -1.35
H 2.08 0.34 1.45
H 1.03 1.76 1.38

Product (Å), at 37.5 kcal/mol:
C -0.14 -1.05 1.61
C 0.24 -0.04 0.58
N -0.23 -0.11 -0.60
C -0.24 0.54 -1.87
C -1.09 -0.70 -1.59
C 1.18 1.11 0.86
O 1.45 1.89 -0.15
H -1.21 -1.21 1.63
H 0.35 -2.00 1.38
H 0.20 -0.71 2.58
H -0.72 1.50 -1.90
H 0.66 0.43 -2.45
H -0.76 -1.65 -1.99
H -2.15 -0.58 -1.43
H 2.04 0.57 1.36
H 0.67 1.57 1.76

Changing bonds at start, saddle and product (Å; atoms numbered as listed): C2–O7 1.44, 2.34, 2.39


C=CCCO/C=C/C(=C)C → C=CCCOC1C=C(C)C1 (ring closure (ring of 4))

Reactant (Å):
C 0.07 0.52 -1.96
C 0.06 -0.03 -0.75
O 0.04 0.73 0.38
C -0.29 0.01 1.56
C 0.17 -0.26 -3.20
C -0.61 0.28 -4.37
C 0.92 -1.37 -3.30
C -0.11 0.95 2.74
C -0.50 0.29 4.02
C 0.35 0.00 5.01
H -0.04 1.60 -2.05
H 0.10 -1.10 -0.60
H 0.36 -0.86 1.66
H -1.32 -0.34 1.50
H -0.46 -0.33 -5.26
H -1.67 0.32 -4.14
H -0.29 1.30 -4.59
H 1.54 -1.71 -2.48
H 0.94 -1.94 -4.22
H -0.72 1.84 2.56
H 0.93 1.27 2.78
H -1.55 0.03 4.13
H 0.02 -0.49 5.91
H 1.40 0.25 4.93

Transition state (Å), 36.8 kcal/mol above it:
C -0.46 1.09 -1.99
C -0.33 0.19 -0.89
O 0.21 0.62 0.27
C -0.01 -0.23 1.40
C -0.20 0.30 -3.08
C -0.68 0.46 -4.49
C 0.53 -0.81 -2.55
C 0.26 0.57 2.65
C -0.11 -0.20 3.88
C 0.74 -0.52 4.86
H -0.68 2.15 -1.91
H -1.03 -0.64 -0.79
H 0.64 -1.10 1.33
H -1.05 -0.58 1.39
H -0.25 -0.30 -5.14
H -1.77 0.39 -4.55
H -0.39 1.44 -4.87
H 1.48 -0.61 -2.07
H 0.44 -1.81 -2.97
H -0.34 1.49 2.60
H 1.31 0.86 2.69
H -1.15 -0.51 3.96
H 0.41 -1.08 5.72
H 1.78 -0.23 4.81

Product (Å), at 7.6 kcal/mol:
C -1.01 1.41 -1.99
C -1.02 0.42 -0.86
O -0.35 0.85 0.30
C -0.32 -0.15 1.30
C -0.41 0.57 -2.84
C -0.04 0.62 -4.28
C -0.24 -0.54 -1.82
C 0.40 0.40 2.51
C 0.41 -0.58 3.63
C 1.52 -1.12 4.15
H -1.40 2.41 -2.07
H -2.02 0.04 -0.59
H 0.19 -1.05 0.93
H -1.35 -0.44 1.56
H 1.04 0.45 -4.40
H -0.55 -0.17 -4.83
H -0.30 1.58 -4.72
H 0.78 -0.71 -1.49
H -0.72 -1.49 -2.05
H -0.11 1.32 2.81
H 1.42 0.67 2.23
H -0.55 -0.87 4.04
H 1.48 -1.83 4.96
H 2.50 -0.85 3.77

Changing bonds at start, saddle and product (Å; atoms numbered as listed): C2–C7 3.01, 2.12, 1.57